Calculated reaction path (gas phase, electronic energies; machine-learned potential, ±0.6 kcal/mol)

CC1=C[C@H]1S[C@H](C)S → CC1=CC1S.CC=S

Start (Å)
C -1.36 0.94 2.22
C -0.00 0.40 2.06
C 1.05 -0.21 2.50
C 1.08 0.16 1.05
S 0.89 -1.14 -0.18
C 0.04 -0.23 -1.50
C -0.35 -1.22 -2.58
S 1.00 1.17 -2.16
H -2.04 0.42 1.55
H -1.39 2.00 1.96
H -1.72 0.81 3.24
H 1.59 -0.70 3.28
H 1.71 0.97 0.70
H -0.84 0.24 -1.07
H 0.54 -1.67 -3.02
H -0.90 -0.71 -3.37
H -0.97 -2.01 -2.16
H 2.05 0.44 -2.55

Saddle point (Å), 40 kcal/mol above the start
C -1.29 0.85 2.17
C 0.09 0.40 1.95
C 1.23 -0.08 2.34
C 1.15 0.30 0.91
S 1.00 -0.99 -0.36
C -0.07 -0.12 -1.60
C -0.53 -1.17 -2.60
S 1.04 1.12 -2.26
H -1.98 0.27 1.56
H -1.38 1.89 1.86
H -1.58 0.76 3.21
H 1.89 -0.45 3.11
H 1.63 1.17 0.47
H -0.91 0.29 -1.03
H 0.33 -1.63 -3.08
H -1.11 -0.67 -3.37
H -1.15 -1.94 -2.13
H 1.98 -0.38 -1.23

Product (Å), 17 kcal/mol from the start
C -1.04 0.92 1.95
C 0.26 0.23 1.90
C 1.34 -0.24 2.44
C 1.19 -0.48 0.97
S 0.68 -2.09 0.32
C -0.63 0.60 -1.81
C -0.44 -0.28 -3.00
S -0.09 2.11 -1.66
H -1.84 0.22 1.70
H -1.06 1.72 1.21
H -1.23 1.33 2.94
H 1.97 -0.41 3.29
H 1.77 0.08 0.25
H -1.19 0.15 -0.99
H 0.13 0.21 -3.77
H -1.42 -0.58 -3.39
H 0.06 -1.20 -2.68
H 1.90 -2.65 0.27

Changing bonds at start, saddle and product (Å; atoms numbered as listed): S5–C6 1.81, 1.86, 3.68; S8–H18 1.34, 2.05, 5.51; S5–H18 3.07, 1.44, 1.34


C[C@@]12C[C@@H]1[C@@]2(F)Cl → CC1=C(F)C(Cl)C1

Start (Å)
C -0.20 -1.64 -0.24
C -0.12 -0.21 0.17
C -1.14 0.87 0.22
C 0.08 1.10 -0.60
C 1.07 0.63 0.38
F 2.23 0.15 -0.12
Cl 1.42 1.48 1.90
H -0.96 -1.78 -1.00
H -0.45 -2.27 0.62
H 0.76 -1.98 -0.64
H -1.28 1.44 1.13
H -2.05 0.67 -0.34
H 0.22 1.30 -1.65

Saddle point (Å), 39 kcal/mol above the start
C 0.59 -1.73 0.28
C 0.18 -0.33 0.09
C -1.12 0.40 0.36
C -0.56 1.16 -0.82
C 0.74 0.77 -0.56
F 1.86 0.91 -1.21
Cl 0.83 2.79 0.88
H 1.49 -1.96 -0.28
H 0.79 -1.90 1.34
H -0.21 -2.41 -0.02
H -1.11 1.01 1.26
H -2.04 -0.15 0.20
H -1.02 1.57 -1.71

Product (Å), -19 kcal/mol from the start
C 0.61 -1.82 0.34
C 0.24 -0.42 0.01
C -0.96 0.43 0.40
C -0.36 1.54 -0.51
C 0.75 0.57 -0.72
F 1.84 0.70 -1.45
Cl 0.08 3.06 0.32
H 1.53 -2.10 -0.17
H 0.77 -1.92 1.41
H -0.18 -2.51 0.06
H -1.01 0.72 1.44
H -1.93 0.06 0.06
H -0.95 1.82 -1.38

Changing bonds at start, saddle and product (Å; atoms numbered as listed): C2–C4 1.53, 1.89, 2.12; C5–Cl7 1.77, 2.48, 2.78; C4–Cl7 2.86, 2.73, 1.78


C=CNC(C)(PO)C1C=C1 → C=CN[C@@]1(C)[C@@H]2C[C@@H]2P1O

Start (Å)
C 2.43 -0.49 2.16
C 1.64 0.14 1.29
N 1.11 -0.41 0.13
C -0.27 -0.09 -0.26
C -1.28 -0.70 0.70
P -0.40 -0.78 -1.99
O -0.27 -2.38 -1.57
C -0.48 1.41 -0.35
C -1.39 2.00 -1.40
C -0.12 2.19 -1.58
H 2.88 0.05 2.98
H 2.67 -1.54 2.05
H 1.42 1.20 1.42
H 1.25 -1.42 0.11
H -1.10 -0.32 1.71
H -1.18 -1.79 0.73
H -2.30 -0.45 0.41
H -1.82 -0.68 -2.05
H 0.27 -2.83 -2.22
H -0.44 1.91 0.62
H -2.41 2.15 -1.71
H 0.68 2.62 -2.16

Saddle point (Å), 23 kcal/mol above the start
C 2.41 -0.50 2.29
C 1.55 0.10 1.47
N 1.10 -0.40 0.25
C -0.27 -0.10 -0.15
C -1.31 -0.76 0.74
P -0.36 -0.54 -1.97
O 0.04 -2.14 -1.67
C -0.47 1.38 -0.39
C -1.41 1.60 -1.54
C -0.06 1.65 -1.81
H 2.76 0.01 3.17
H 2.80 -1.49 2.08
H 1.18 1.09 1.71
H 1.32 -1.37 0.12
H -1.17 -0.44 1.77
H -1.21 -1.85 0.70
H -2.32 -0.49 0.42
H -1.77 0.13 -1.92
H 0.13 -2.62 -2.49
H -0.39 2.11 0.41
H -2.30 2.16 -1.76
H 0.64 2.25 -2.36

Product (Å), -33 kcal/mol from the start
C 2.03 -0.78 2.61
C 1.17 -0.18 1.78
N 0.96 -0.51 0.45
C -0.32 -0.22 -0.16
C -1.50 -0.76 0.62
P -0.24 -0.70 -2.01
O 1.34 -1.20 -2.12
C -0.36 1.27 -0.56
C -1.46 1.61 -1.51
C -0.14 1.12 -2.06
H 2.18 -0.39 3.60
H 2.62 -1.63 2.30
H 0.60 0.67 2.12
H 1.45 -1.32 0.10
H -1.55 -0.30 1.61
H -1.39 -1.83 0.75
H -2.44 -0.57 0.11
H -2.34 0.98 -1.58
H 1.38 -1.93 -2.74
H 0.09 2.03 0.07
H -1.66 2.66 -1.65
H 0.46 1.74 -2.70

Changing bonds at start, saddle and product (Å; atoms numbered as listed): P6–H18 1.42, 1.57, 2.72; P6–C10 3.01, 2.22, 1.83; C9–H18 2.80, 1.55, 1.08